Computed reactions, easiest found (electronic energies, gas phase; relative to separate molecules; products apart, ions in contact; closed-shell steps only)

reaction, barrier, reaction energy (kcal/mol)
CBr.[N-]=[N+]=N>>Br.C=NN=N,59.2 ± 2.0,16.9 ± 0.4
CBr.[N-]=[N+]=N>>Br.CN=[N+]=[N-],59.9 ± 0.4,2.8 ± 0.4
CBr.[N-]=[N+]=N>>CN(Br)N=N,72.4 ± 0.4,14.5 ± 0.4
CBr.[N-]=[N+]=N>>[N-]=[N+](N)CBr,76.2 ± 0.4,22.1 ± 0.4
Br.BrCOc1ccccc1>>BrCOC1(Br)C=CC=CC1,32.2 ± 0.8,13.5 ± 0.8
Br.BrCOc1ccccc1>>BrCOC1=CC=CC(Br)C1,37.9 ± 0.8,10.0 ± 0.8
Br.BrCOc1ccccc1>>BrCOC1=CC=CCC1Br,40.7 ± 0.8,12.3 ± 0.8
Br.BrCOc1ccccc1>>BrCO[C@H]1C=C[C@H](Br)C=C1,43.6 ± 0.8,16.1 ± 0.8
Br.BrCOc1ccccc1>>BrCOC1=CCC(Br)C=C1,45.6 ± 0.8,11.3 ± 0.8
Br.BrCOc1ccccc1>>BrCO[C@@H]1C=CC=C[C@H]1Br,49.7 ± 0.8,16.2 ± 0.8
Br.C#CCCBr>>C=C(Br)CCBr,39.9 ± 0.5,-32.4 ± 0.5
Br.C#CCCBr>>Br/C=C/CCBr,41.3 ± 0.4,-30.3 ± 0.5
Br.CS(=O)CBr>>C[S+](O)CBr.[Br-],-0.4 ± 0.4,-0.7 ± 0.4
Br.CS(=O)CBr>>BrCBr.C[SH]=O,65.4 ± 0.6,13.9 ± 0.5
Br.ClCCBr>>BrCCBr.Cl,60.0 ± 0.5,-2.6 ± 0.4
Br.BrCC1CCC1>>Br.CCC/C=C\Br,50.2 ± 0.5,-2.6 ± 0.5
Br.BrCC1CCC1>>BrCCCCCBr,56.8 ± 0.5,-23.9 ± 0.5
Br.BrCC1CCC1>>CC(CBr)CCBr,57.9 ± 0.5,-25.4 ± 0.5